Calculated reaction path (gas phase, no zero-point energy; machine-learned potential, ±0.6 kcal/mol)

C#CC(=O)OCC(C)N → C#CC(=O)O.C=C(C)N

18
reactant, positions in Å
C -2.038 0.024 3.861
C -1.430 -0.322 2.881
C -0.650 -0.767 1.741
O 0.330 -1.459 1.831
O -1.174 -0.306 0.600
C -0.470 -0.685 -0.602
C 0.654 0.283 -0.899
C 1.369 -0.153 -2.165
N 0.076 1.609 -1.101
H -2.577 0.325 4.725
H -0.095 -1.699 -0.492
H -1.222 -0.631 -1.386
H 1.359 0.243 -0.060
H 0.670 -0.176 -3.001
H 2.166 0.547 -2.412
H 1.813 -1.140 -2.043
H 0.809 2.284 -1.274
H -0.411 1.911 -0.267

18
transition state, 55 kcal/mol above the reactant
C -1.328 0.476 3.955
C -0.919 0.025 2.914
C -0.417 -0.557 1.673
O 0.801 -0.395 1.387
O -1.239 -1.158 0.931
C -0.869 -0.737 -1.032
C 0.245 0.102 -1.148
C 1.425 -0.359 -1.984
N -0.002 1.522 -1.243
H -1.687 0.874 4.871
H -0.759 -1.790 -1.235
H -1.876 -0.352 -1.006
H 0.623 -0.196 0.000
H 1.243 -0.152 -3.038
H 2.328 0.170 -1.683
H 1.598 -1.424 -1.849
H 0.801 2.038 -0.905
H -0.788 1.797 -0.669

18
product, 2 kcal/mol relative to the reactant
C -0.560 0.691 4.514
C -0.624 0.458 3.328
C -0.828 0.100 1.939
O 0.243 -0.449 1.368
O -1.881 0.285 1.373
C -0.632 -1.256 -1.488
C 0.095 -0.145 -1.704
C 1.555 -0.184 -2.026
N -0.453 1.132 -1.663
H -0.510 0.877 5.559
H -0.196 -2.235 -1.611
H -1.683 -1.194 -1.239
H 0.001 -0.679 0.444
H 1.751 0.296 -2.985
H 2.122 0.354 -1.263
H 1.914 -1.207 -2.058
H 0.199 1.843 -1.375
H -1.334 1.202 -1.177

Changing bonds at start, saddle and product (Å; atoms numbered as listed): O5–C6 1.44, 2.04, 3.48; C7–H13 1.10, 1.25, 2.21; O4–H13 2.74, 1.41, 0.98